Isomers by computed energy, kJ/mol (electronic energies, gas phase; best shapes found; ±2 kJ/mol)

| isomer | energy |
|---|---|
| C=C(NO)N(C)C(C)(Cl)CC | 0 |
| CC[C@](C)(Cl)N(C)[C@@]1(C)NO1 | 12 |
| CCC(C)(Cl)/[N+](C)=C(/C)O[NH-] | 132 |

| isomer | energy |
|---|---|
| COC1=C(Cl)SC(=N)C1 | 0 |
| CO/C(C)=C(\Cl)SC#N | 35 |
| CO/C(=C/C=N)C(=S)Cl | 63 |
| CO[C@H]1[C@H]2C(=N)S[C@@]12Cl | 113 |
| C[OH+]c1cc([NH-])sc1Cl | 279 |

| isomer | energy |
|---|---|
| C/N=C(\O)C(C)C=O | 0 |
| C/N=C(/O)C(C)C=O | 5 |
| CC1=C(O)N(C)OC1 | 192 |
| CC1=C([O-])[NH+](C)OC1 | 232 |

| isomer | energy |
|---|---|
| N#CCCC=O | 0 |
| N=C1CC=CO1 | 27 |
| N#CC/C=C\O | 35 |
| N=C1CC1C=O | 159 |
| O/C=C\C1C=N1 | 204 |